Calculated reactions (gas phase, electronic energies; from a machine-learned potential, ±0.8 kcal/mol)

**[N-]=[N+]=NC(=O)c1ccc(S)cc1**

| product | barrier (kcal/mol) |
|---|---|
| Sc1ccc(-c2nnno2)cc1 | 18.9 |
| N#N.O=C=Nc1ccc(S)cc1 | 32.0 |
| [N-]=[N+]=NC1C=C(S)C=CC1=C=O | 58.7 |
| [N-]=[N+]=NC(=O)C1=CCC(=S)C=C1 | 66.5 |

**C=N[C@H](C(C)=N)[C@@H](O)NC**

| product | barrier (kcal/mol) |
|---|---|
| C=NC(C=O)C(C)=N.CN | 38.6 |
| C/N=C/C(O)NC.CC#N | 44.0 |
| C/N=C/C(C)=N.C/N=C/O | 44.9 |